Isomers, calculated energies in eV (gas phase, no zero-point energy; best shapes found)

C#CC(O)=C=CO < C#CC(O)(O)C#C < C#CC1(O)C=C1O
0.00, 0.23 ± 0.01, 0.72 ± 0.01

C[C@H]1[C@H](F)S[C@@]1(C)F < C=C[C@H](F)S[C@@H](C)F < CC(F)S/C=C\CF
0.00, 0.51 ± 0.02, 0.52 ± 0.02

C[C@@H]1[C@@H](Cl)CC=C[C@H]1O < C[C@H]1[C@@H]2O[C@@H]2CC[C@@H]1Cl < CCC(Cl)C/C=C\C=O
0.00, 0.44 ± 0.03, 0.51 ± 0.03

CN1N=COC(F)C1=O < C=NC(=O)C(F)OC=N < CN(/N=C\F)C(=O)C=O < [C-]#[N+]N(C)C(=O)C(O)F < CN1N=COC(F)=C1O < C[N+]1=NCOC(F)=C1[O-] < C[N+](=N/C=O)/C([O-])=C\F
0.00, 0.28 ± 0.03, 0.85 ± 0.03, 1.37 ± 0.03, 1.59 ± 0.03, 2.11 ± 0.09, 2.62 ± 0.09